[3+2] cycloaddition, calculated (gas phase, no zero-point energy; relative to the pair in contact; machine-learned potential, ±1 kcal/mol)

barrier, reaction energy in kcal/mol
O=C(Cl)COc1ccccc1.[N-]=[N+]=[N-] → O=C(Cl)COC1=C[C@@H]2N=N[N-][C@@H]2C=C1: 50.8, 38.4
O=C(Cl)COc1ccccc1.[N-]=[N+]=[N-] → O=C(Cl)COC1=C[C@@H]2[N-]N=N[C@@H]2C=C1: 47.3, 37.0
O=C(Cl)COc1ccccc1.[N-]=[N+]=[N-] → O=C(Cl)COC1=CC=C[C@@H]2N=N[N-][C@H]12: 46.0, 32.5
O=C(Cl)COc1ccccc1.[N-]=[N+]=[N-] → O=C(Cl)CO[C@@]12C=CC=C[C@@H]1[N-]N=N2: 43.1, 25.6